Lowest calculated barriers found (electronic energies, gas phase; products apart; closed-shell steps only; machine-learned potential)

From COC(C)N(C)C(=N)O

| product | barrier (kcal/mol) | reaction energy (kcal/mol) |
|---|---|---|
| COC(C)N(C)C(N)=O | 30 ± 1 | -16 ± 1 |
| COC(C)[NH+](C)C(=N)[O-] | 38 ± 1 | 14 ± 1 |
| C=CN(C)C(=N)O.CO | 66 ± 1 | 24 ± 1 |
| COC(C)N(C)C#N.O | 72 ± 1 | 18 ± 1 |
| C=COC.CNC(=N)O | 86 ± 1 | 21 ± 1 |

From C[C@@H]1O[C@]1(Cl)/N=C(/N)O

| product | barrier (kcal/mol) | reaction energy (kcal/mol) |
|---|---|---|
| CC(O)/C(Cl)=N\C(N)=O | 10 ± 1 | -21 ± 1 |
| CC1O/C1=N/C(N)=O.Cl | 12 ± 1 | 9 ± 1 |
| CC(Cl)C(=O)/N=C(/N)O | 34 ± 1 | -36 ± 1 |
| CCO/C(Cl)=N/C(N)=O | 39 ± 1 | -19 ± 1 |
| C[C@@H]1O[C@]1(Cl)NC(=N)O | 51 ± 1 | 6 ± 1 |

From ON1CSCCS1

| product | barrier (kcal/mol) | reaction energy (kcal/mol) |
|---|---|---|
| C1=NSCCS1.O | 53 ± 2 | -29 ± 1 |
| OCN1SCCS1 | 59 ± 1 | -21 ± 1 |
| O=NCSCCS | 60 ± 2 | 18 ± 1 |
| CC1SCN(O)S1 | 91 ± 2 | -1 ± 1 |

From COC(=N)OC(C)Cl

| product | barrier (kcal/mol) | reaction energy (kcal/mol) |
|---|---|---|
| C=COC(=N)OC.Cl | 46 ± 1 | 22 ± 1 |
| C=CCl.COC(N)=O | 53 ± 1 | 0 ± 1 |
| CC=O.COC(=N)Cl | 60 ± 1 | 16 ± 1 |
| CNC(=O)OC(C)Cl | 62 ± 1 | -23 ± 1 |
| CC(O)Cl.COC#N | 74 ± 1 | 25 ± 1 |
| COC(=O)NC(C)Cl | 75 ± 1 | -25 ± 1 |

From N=C1CNC1(N)CN

| product | barrier (kcal/mol) | reaction energy (kcal/mol) |
|---|---|---|
| N=C(CN)NC[C]N | 48 ± 1 | 17 ± 1 |
| N=CCNC(=N)CN | 49 ± 1 | -14 ± 1 |
| N=C(CN)C(=N)CN | 53 ± 1 | -13 ± 1 |
| N#CCNC(N)CN | 83 ± 1 | -16 ± 1 |
| NCC1(N)NC=C1N | 88 ± 1 | 7 ± 1 |
| C=NC(N)([C]N)CN | 99 ± 1 | 29 ± 1 |

From CC[Si]1(CCN)CC1

| product | barrier (kcal/mol) | reaction energy (kcal/mol) |
|---|---|---|
| C=C[SiH](CC)CCN | 61 ± 1 | -7 ± 1 |
| C=C[Si]1(CC)CC1.N | 62 ± 1 | 15 ± 1 |
| CC[Si]1(CC)[CH-]C[NH2+]1 | 68 ± 1 | 23 ± 1 |
| C=N.CC[Si]1(C)CC1 | 102 ± 1 | 19 ± 1 |
| CC[Si]1(N)CCCC1 | 115 ± 2 | -54 ± 1 |

From CC(=O)C1=CON1N=O

| product | barrier (kcal/mol) | reaction energy (kcal/mol) |
|---|---|---|
| CC(=O)/C(C=O)=N\N=O | 5 ± 1 | -46 ± 1 |
| CC(=O)/C(C=O)=N/N=O | 25 ± 2 | -44 ± 1 |

From C[C@@H](CCN)[C@@H](N)NP

| product | barrier (kcal/mol) | reaction energy (kcal/mol) |
|---|---|---|
| CC(C=N)CCN.NP | 63 ± 1 | 13 ± 1 |